Partners for CP(C)/C=C/C=O: lowest calculated barriers found (electronic energies, gas phase; relative to separate molecules; ±0.03 eV)

| partner | products | barrier (eV) | reaction energy (eV) |
|---|---|---|---|
| dimethylborane | CB(C)C(C=O)CP(C)C | 0.21 | -1.33 |
| diazomethane | CP(C)[C@@H]1CN=N[C@H]1C=O | 0.51 | -1.42 |
| methanethiol | CSC(/C=C\O)P(C)C | 0.70 | -0.57 |
| hydrogen fluoride | CP(C)C(F)/C=C\O | 0.84 | -0.08 |
| hydroxylamine | CP(C)C(/C=C\O)NO | 0.87 | -0.38 |
| methyl vinyl ether | CO[C@@H]1C[C@H](P(C)C)C=CO1 | 0.88 | -1.25 |
| hydrogen sulfide | CP(C)C(S)/C=C\O | 0.98 | -0.44 |
| vinyl alcohol | CP(C)C(CC=O)CC=O | 1.12 | -1.13 |
| imidazole | CP(C)[C@@H]1C=CO[C@@H]2NC=N[C@H]12 | 1.22 | -0.33 |
| silane | CP(C)C/C=C\O[SiH3] | 1.26 | -1.77 |
| formic acid | CP(C)[C@@H]1C=CO[C@@H](O)O1 | 1.26 | 0.03 |
| hydrazine | CP(C)/C=C/C(O)NN | 1.28 | -0.50 |
| acetic acid | CC(=O)OC(CC=O)P(C)C | 1.32 | -0.38 |
| boron trifluoride | CP(C)[C@@H](B(F)F)[C@H](F)C=O | 1.91 | 0.99 |
| trimethylphosphine | CP(C)CC(/C=C\O)P(C)C | 2.25 | -0.47 |